Calculated reactions, lowest barriers found (gas phase, electronic energies; products apart; machine-learned potential)

Reactant: O=C(O)CC(=O)OF
Product: C=C(O)OF.O=C=O
Barrier: 34.6 ± 0.6 kcal/mol
Reaction energy: 15.8 ± 0.6 kcal/mol

Reactant: O=C(O)CC(=O)OF
Product: O=C(C=C(O)O)OF
Barrier: 65.1 ± 0.6 kcal/mol
Reaction energy: 6.7 ± 0.6 kcal/mol

Reactant: O=C(O)CC(=O)OF
Product: O=C(O)/C=C(\O)OF
Barrier: 65.8 ± 0.6 kcal/mol
Reaction energy: 7.4 ± 0.6 kcal/mol

Reactant: O=C(O)CC(=O)OF
Product: CC(=O)OF.O=C=O
Barrier: 72.8 ± 0.6 kcal/mol
Reaction energy: -10.2 ± 0.6 kcal/mol


Reactant: CSSN([SiH3])CON
Product: C=NSSC.NO[SiH3]
Barrier: 36.6 ± 0.6 kcal/mol
Reaction energy: 12.1 ± 0.6 kcal/mol

Reactant: CSSN([SiH3])CON
Product: CSSN(CO)[SiH2]N
Barrier: 42.7 ± 0.6 kcal/mol
Reaction energy: -70.1 ± 0.6 kcal/mol

Reactant: CSSN([SiH3])CON
Product: CSS.NO/C=N\[SiH3]
Barrier: 60.4 ± 0.6 kcal/mol
Reaction energy: 8.9 ± 0.6 kcal/mol


Reactant: C[C@H]1[C@H]2CC[C@@]12O
Product: C=CC(C)C(=C)O
Barrier: 44.6 ± 0.3 kcal/mol
Reaction energy: -16.2 ± 0.3 kcal/mol

Reactant: C[C@H]1[C@H]2CC[C@@]12O
Product: CC1CCCC1=O
Barrier: 54.3 ± 2.0 kcal/mol
Reaction energy: -45.6 ± 0.3 kcal/mol

Reactant: C[C@H]1[C@H]2CC[C@@]12O
Product: CCC1CCC1=O
Barrier: 66.1 ± 0.3 kcal/mol
Reaction energy: -25.3 ± 0.3 kcal/mol

Reactant: C[C@H]1[C@H]2CC[C@@]12O
Product: CC[C@H]1C(=O)[C@H]1C
Barrier: 81.0 ± 0.3 kcal/mol
Reaction energy: -4.0 ± 0.3 kcal/mol


Reactant: CC([SiH3])CN(C#N)C(C)C
Product: C=C(C)[SiH3].CC(C)N=C=N
Barrier: 52.3 ± 0.7 kcal/mol
Reaction energy: 22.0 ± 0.7 kcal/mol

Reactant: CC([SiH3])CN(C#N)C(C)C
Product: C=CC.CC([SiH3])CN=C=N
Barrier: 56.5 ± 0.7 kcal/mol
Reaction energy: 27.2 ± 0.7 kcal/mol

Reactant: CC([SiH3])CN(C#N)C(C)C
Product: CC1CN(C(C)C)C=N[SiH2]1
Barrier: 64.5 ± 0.7 kcal/mol
Reaction energy: -27.2 ± 0.7 kcal/mol

Reactant: CC([SiH3])CN(C#N)C(C)C
Product: C#N.CC([SiH3])/C=N/C(C)C
Barrier: 88.8 ± 2.1 kcal/mol
Reaction energy: 15.1 ± 0.7 kcal/mol

Reactant: CC([SiH3])CN(C#N)C(C)C
Product: CC(C)N1CC([SiH3])CC1=N
Barrier: 89.2 ± 0.7 kcal/mol
Reaction energy: -14.0 ± 0.7 kcal/mol

Reactant: CC([SiH3])CN(C#N)C(C)C
Product: CC(C)N1CC(C)([SiH3])C1=N
Barrier: 89.7 ± 0.7 kcal/mol
Reaction energy: 3.2 ± 0.7 kcal/mol